Isomers by computed energy, kcal/mol (gas phase, electronic energies; best shapes found; from a machine-learned potential, ±0.6 kcal/mol)

C=C1SC[C@H]2S[C@@]12F  0
CC1=C(F)SC=CS1  1
CC1=C(F)SC1C=S  17